Partners for COC(=O)OCC1CCC1: lowest calculated barriers found (electronic energies, gas phase; reactants and products apart; closed-shell steps only; from a machine-learned potential, ±0.8 kcal/mol)

| partner | products | barrier (kcal/mol) | reaction energy (kcal/mol) |
|---|---|---|---|
| dimethylborane | COC(OCC1CCC1)OB(C)C | 11 | -31 |
| silane | COC(O[SiH3])OCC1CCC1 | 40 | -19 |
| ethanol | CCOC(O)(OC)OCC1CCC1 | 41 | 3 |
| methanethiol | COC(O)(OCC1CCC1)SC | 41 | 9 |
| phosphine | COC(O)(P)OCC1CCC1 | 57 | 13 |
| pyrrole | COC(=O)n1cccc1.OCC1CCC1 | 58 | 3 |